[2,3] sigmatropic shift, calculated barrier and reaction energy (electronic energies, gas phase; ±0.6 kcal/mol)

(barrier, reaction energy; kcal/mol)
O=[N+]([O-])CC#CF>>C=C=C(F)ON=O  30  -15
CS(=O)CC#CCF>>C=C=C(CF)OSC  25  3
O=[N+]([O-])CC#CCO>>C=C=C(CO)ON=O  41  0
CS(=O)CC#CC(F)(F)F>>C=C=C(OSC)C(F)(F)F  24  1
C#CC[N+](=O)[O-]>>C=C=CON=O  43  0
CC(C)C(=C=O)NON>>CC(C)C(=N)C(=O)[NH2+][O-]  7  -30
C#CCS(C)=O>>C=C=COSC  27  5
CS(=O)CC#CO>>C=C=C(O)OSC  19  -4
C#CCC#CC[N+](=O)[O-]>>C#CCC(=C=C)ON=O  42  0
O=[N+]([O-])CC#Cc1ccc(Cl)cc1>>C=C=C(ON=O)c1ccc(Cl)cc1  43  1